Isomers by computed energy, kcal/mol (gas phase, no zero-point energy; best shapes found; machine-learned potential, ±0.6 kcal/mol)

| isomer | energy |
|---|---|
| CNC(=O)Nc1ccccc1 | 0.0 |
| CN/C(O)=N\c1ccccc1 | 12.7 |
| C/N=C(/O)Nc1ccccc1 | 16.8 |
| C[NH2+]/C([O-])=N/c1ccccc1 | 27.4 |
| CNC(=O)/N=C1\C=CC=CC1 | 28.4 |
| CN[C@H]1N=C2C=CC=C[C@@H]2O1 | 50.5 |

---

| isomer | energy |
|---|---|
| Cl[C@@H]1SC[C@H]1Br | 0.0 |
| Cl[C@H]1CS[C@@H]1Br | 0.2 |
| ClC[C@H]1S[C@@H]1Br | 2.0 |
| ClC1[CH-][S+](Br)C1 | 27.3 |

---

| isomer | energy |
|---|---|
| C=C=CCN=C=O | 0.0 |
| C#CC1CN=CO1 | 15.0 |
| C#CC1CN1C=O | 30.8 |
| [C-]#[N+]CC(O)C#C | 33.5 |
| O=CN1C=C=CC1 | 39.2 |
| C=NC1C=C=CO1 | 65.5 |

---

| isomer | energy |
|---|---|
| CN1CC=C(N)C1=N | 0.0 |
| Cn1ccc(N)c1N | 0.4 |
| CN1CCC(=N)C1=N | 2.0 |
| CNC/C=C(/N)C#N | 16.6 |
| CN1CC=C([NH-])C1=[NH2+] | 24.9 |